Isomers, calculated energies in kcal/mol (electronic energies, gas phase; best shapes found; machine-learned potential)

F/C=N/C(F)=N/CS < F/C=N\C(F)=N/CS < FC/N=C(/F)N1CS1
0.0, 2.8 ± 0.6, 24.2 ± 0.6

---

CC1C(=O)N(C)SN1C < CC1=C(O)N(C)SN1C < CNSN(C)C(C)=C=O < CC1=C([O-])[NH+](C)SN1C
0.0, 23.6 ± 0.6, 32.9 ± 0.6, 38.8 ± 0.6

---

CC(=O)/C(C)=C/C=S < C=C(C(C)=O)C1CS1 < C=C(CC=S)C(C)=O < C=C(S)C(=C)C(C)=O < C=C=CCSC(C)=O < C=C(O)C(=C)C1CS1 < C/C([O-])=C(/C)C1C=[S+]1
0.0, 3.6 ± 0.6, 5.4 ± 0.6, 7.0 ± 0.6, 13.7 ± 0.6, 15.0 ± 0.6, 55.2 ± 2.1

---

C=C(C)[C@@H]1CC[C@@]1(C)F < C=CC(C)(F)C=C(C)C < C=C(C)[C@@H]1[C@H](C)[C@]1(C)F < CC1(C)C[C@@H]2[C@H]1[C@]2(C)F
0.0, 2.0 ± 0.6, 9.3 ± 0.6, 12.0 ± 0.7